Addition, calculated barrier and reaction energy (electronic energies, gas phase; relative to separate molecules; ±0.04 eV)

barrier, reaction energy in eV
C/C=C1/OB1O.CC(P)=C1CC1 → CC(=P)C1([C@@H](C)[C@H]2OB2O)CC1: 1.26, -1.62
C#COC.C/C(=C\N)PO → CO/C=C/C(C)(C=N)PO: 1.37, -1.90
C=C(Cl)C(F)=S.N#CN/C=C/O → C/C(Cl)=C(/F)S/C(O)=C\NC#N: 1.54, -0.87
CC(C)(N)BO.CCS[BH2-]C#[O+] → CCS[BH-](C=O)[NH2+]C(C)(C)BO: 0.81, -0.81
CC1(C)C=CS1.O/C=C(\S)CO → CC1(C)CC(O/C=C(\S)CO)S1: 1.72, -0.79
CSC=C=CN.OCCP → CS/C=C(/CN)PCCO: 2.22, -1.53